Ring closure (ring of 5), calculated reaction energy and barrier (gas phase, no zero-point energy)

(reaction energy, barrier; kcal/mol)
FC#COC1=CN1>>FC1=[C-]OC2=C[NH+]12  3.5 ± 0.5  18.8 ± 0.5
C=CC(=O)C1CO1>>[O-]C1=CC[O+]2CC12  50.7 ± 0.3  51.3 ± 0.3
C=C(C)NC#C/C=C(/C)F>>CC1=[NH+][C-]=C(/C=C(/C)F)C1  8.0 ± 0.7  42.0 ± 0.7
CCC(ON)OC=S>>CC[C@H]1O[NH2+][C@@H]([S-])O1  16.1 ± 0.6  17.5 ± 0.6